Lowest calculated barriers found (gas phase, no zero-point energy; reactants and products apart; closed-shell steps only; machine-learned potential)

CN(C)CNCCCl
* C=NCCCl.CNC, barrier 55.2 ± 0.6 kcal/mol; reaction energy 19.3 ± 0.6 kcal/mol
* CN(C)C[NH2+]C[CH-]Cl, barrier 69.1 ± 0.6 kcal/mol; reaction energy 62.1 ± 0.6 kcal/mol
* C=NC.CNCCCl, barrier 78.1 ± 2.1 kcal/mol; reaction energy 18.1 ± 0.6 kcal/mol
* C=NCN(C)C.CCl, barrier 108.5 ± 0.6 kcal/mol; reaction energy 22.3 ± 0.6 kcal/mol

C=C(C)c1nnon1.CCCC=N
* CC/C=C/NC(C)(C)c1nnon1, barrier 36.5 ± 0.9 kcal/mol; reaction energy -15.6 ± 0.9 kcal/mol

CC/C(=N/C(C)N)OC1CC1
* CC=N.CCC(=N)OC1CC1, barrier 60.1 ± 0.8 kcal/mol; reaction energy 11.5 ± 0.8 kcal/mol
* C1CC1.CCC(=O)/N=C(\C)N, barrier 66.7 ± 0.8 kcal/mol; reaction energy -13.8 ± 0.8 kcal/mol
* CC=C=NC(C)N.OC1CC1, barrier 68.6 ± 0.8 kcal/mol; reaction energy 30.6 ± 0.8 kcal/mol
* C=C(C)O/C(CC)=N\C(C)N, barrier 72.8 ± 2.1 kcal/mol; reaction energy -12.5 ± 0.8 kcal/mol
* C=CCO/C(CC)=N\C(C)N, barrier 73.1 ± 0.8 kcal/mol; reaction energy -3.6 ± 0.8 kcal/mol
* C=C/N=C(/CC)OC1CC1.N, barrier 75.5 ± 0.8 kcal/mol; reaction energy 18.3 ± 0.8 kcal/mol

C/C=C(\C)C(=O)/C(=C\C)SC
* C=C[C@@]1(C)C(=O)[C@]1(CC)SC, barrier 68.5 ± 0.8 kcal/mol; reaction energy 25.8 ± 0.8 kcal/mol
* C=C=CC.CCC(=C=O)SC, barrier 74.3 ± 0.8 kcal/mol; reaction energy 42.8 ± 0.8 kcal/mol

CCC1=C=C(C)CCC1
* C=C.C=C(C#CC)CC, barrier 47.5 ± 0.4 kcal/mol; reaction energy 18.1 ± 0.4 kcal/mol
* C=C.C=C(C)C#CCC, barrier 47.8 ± 0.4 kcal/mol; reaction energy 18.5 ± 0.4 kcal/mol
* C=CCC(C)=C=CCC, barrier 56.7 ± 0.5 kcal/mol; reaction energy -3.8 ± 0.4 kcal/mol

OCC1=C(NS)CCC1
* C=C1CCC/C1=N\S.O, barrier 40.6 ± 0.7 kcal/mol; reaction energy 2.0 ± 0.6 kcal/mol
* N=C1CCCC1(S)CO, barrier 44.6 ± 2.1 kcal/mol; reaction energy -19.2 ± 0.6 kcal/mol
* OCC1CCC/C1=N\S, barrier 58.6 ± 0.6 kcal/mol; reaction energy -10.3 ± 0.6 kcal/mol
* OCC1CCC/C1=[NH+]/[S-], barrier 70.9 ± 0.6 kcal/mol; reaction energy -4.2 ± 0.6 kcal/mol